Calculated reactions, lowest barriers found (gas phase, no zero-point energy; products apart; closed-shell steps only)

reaction, barrier, reaction energy (eV)
CC/C(=N/O)C(F)F -> CC/C(=C\F)N=O.F | 2.10 ± 0.02 | 1.27 ± 0.02
CC/C(=N/O)C(F)F -> CC/C(=[NH+]/[O-])C(F)F | 2.45 ± 0.02 | 0.45 ± 0.02
CC/C(=N/O)C(F)F -> C/C=C(/NO)C(F)F | 2.97 ± 0.03 | 0.55 ± 0.02
CC/C(=N/O)C(F)F -> CCC(N=O)C(F)F | 3.39 ± 0.02 | 0.70 ± 0.02
CC(=O)/C(Cc1ccc(N)cc1)=N\O -> CC(=O)C(Cc1ccc(N)cc1)N=O | 3.11 ± 0.04 | 0.73 ± 0.04
CC(=O)/C(Cc1ccc(N)cc1)=N\O -> CC(=O)/C(CC1=CCC(=N)C=C1)=N\O | 3.92 ± 0.04 | 1.19 ± 0.04
NC/C(CCC(=O)O)=N\O -> NC1N=C1CCC(=O)O.O | 2.78 ± 0.09 | 0.21 ± 0.03
NC/C(CCC(=O)O)=N\O -> CC/C(CN)=N/O.O=C=O | 3.34 ± 0.03 | -0.15 ± 0.03
NC/C(CCC(=O)O)=N\O -> O=C(O)CCC1(NO)CN1 | 3.45 ± 0.03 | 1.05 ± 0.03
NC/C(CCC(=O)O)=N\O -> CC/C(CNC(=O)O)=N/O | 3.57 ± 0.03 | -0.42 ± 0.03
NC/C(CCC(=O)O)=N\O -> NCC1CCC(=O)ON1O | 3.58 ± 0.03 | 1.60 ± 0.03
COC(OC)OC -> COC.COC=O | 3.21 ± 0.01 | -0.03 ± 0.01
COC(OC)OC -> C.C=O.COC=O | 3.87 ± 0.01 | 0.14 ± 0.01
COC(OC)OC -> C.COC(=O)OC | 4.25 ± 0.01 | -1.06 ± 0.01